Calculated reactions, lowest barriers found (electronic energies, gas phase; reactants and products apart; closed-shell steps only; machine-learned potential)

OC[C@H]1[C@@H]2[C@@H](C3CC3)[C@H]12
- OCC1C=C(C2CC2)C1: ΔE = -21 ± 1 kcal/mol   activation energy 62 ± 1 kcal/mol
- C=CC[C@@H]1[C@H]2[C@H](CO)[C@@H]12: ΔE = -5 ± 1 kcal/mol   activation energy 69 ± 2 kcal/mol
- OC/C=C\C=C/C1CC1: ΔE = -26 ± 1 kcal/mol   activation energy 73 ± 2 kcal/mol
- C1CC1[C@H]1[C@@H]2C[C@@H]21.C=O: ΔE = 19 ± 1 kcal/mol   activation energy 91 ± 1 kcal/mol  (loss of formaldehyde)
- OC[C@@H]1C[C@H]1C=C1CC1: ΔE = -9 ± 1 kcal/mol   activation energy 93 ± 1 kcal/mol

* * *

C=C(F)/C(C)=C/CC
- CCC1CC(F)=C1C: ΔE = 7 ± 1 kcal/mol   activation energy 44 ± 1 kcal/mol  (ring closure (ring of 4))
- C/C=C/C(C)=C(\C)F: ΔE = -4 ± 1 kcal/mol   activation energy 71 ± 1 kcal/mol  ([1,5] hydrogen shift)
- C#C/C(C)=C/CC.F: ΔE = 28 ± 1 kcal/mol   activation energy 76 ± 1 kcal/mol  (loss of hydrogen fluoride)
- C.C=CC(=C)C(=C)F: ΔE = 23 ± 1 kcal/mol   activation energy 77 ± 2 kcal/mol  (loss of methane)

* * *

C#C/C(F)=C(/Br)CC
- C=C=C(F)/C(Br)=C\C: ΔE = 3 ± 1 kcal/mol   activation energy 51 ± 1 kcal/mol  ([1,5] hydrogen shift)
- C=C=C(F)C1(Br)CC1: ΔE = 10 ± 1 kcal/mol   activation energy 64 ± 2 kcal/mol
- C=C(Br)C(F)=C=CC: ΔE = -1 ± 1 kcal/mol   activation energy 81 ± 1 kcal/mol  ([1,5] shift of a group)
- C=C1CCC(Br)=C1F: ΔE = -33 ± 1 kcal/mol   activation energy 83 ± 2 kcal/mol

* * *

NCC[C@@H]1O[C@H]1F
- NCCC(F)C=O: ΔE = -18 ± 1 kcal/mol   activation energy 56 ± 1 kcal/mol
- NC/C=C\C(O)F: ΔE = -12 ± 1 kcal/mol   activation energy 61 ± 1 kcal/mol
- O[C@H]1CCN[C@H]1F: ΔE = -27 ± 1 kcal/mol   activation energy 62 ± 1 kcal/mol
- C=C[C@@H]1O[C@H]1F.N: ΔE = 18 ± 1 kcal/mol   activation energy 63 ± 1 kcal/mol  (loss of ammonia)
- NCCC(=O)CF: ΔE = -19 ± 1 kcal/mol   activation energy 67 ± 2 kcal/mol

* * *

C1=NC=C2CC12.N=CSN=C=O
- O=C=NS[C@@H]1N[C@@H]2N=C[C@]13C[C@@H]23: ΔE = -5 ± 1 kcal/mol   activation energy 22 ± 1 kcal/mol  ([4+2] cycloaddition)

* * *

C=C=NC(N)(CCC)N=O
- CCC/C(N)=N/OCC#N: ΔE = -41 ± 1 kcal/mol   activation energy 14 ± 1 kcal/mol  ([3,3] sigmatropic shift)
- CC#N.CCCC(=N)N=O: ΔE = -10 ± 2 kcal/mol   activation energy 25 ± 1 kcal/mol
- C#C/N=C(\CCC)N=O.N: ΔE = 29 ± 1 kcal/mol   activation energy 54 ± 1 kcal/mol  (loss of ammonia)

* * *

C#CC[C@H]1[C@H]2[C@H](Br)[C@@H]12
- C#CCC1C=C(Br)C1: ΔE = -20 ± 1 kcal/mol   activation energy 63 ± 1 kcal/mol

* * *

c1csc([C@H]2[C@@H]3C[C@@H]32)c1
- C=C/C=C\c1cccs1: ΔE = -28 ± 1 kcal/mol   activation energy 44 ± 1 kcal/mol